Loss of isocyanic acid, calculated reaction energy (electronic energies, gas phase; products apart; closed-shell steps only; ±0.03 eV)

reaction energy in eV
CCC(Br)(CS)OC#N>>CC/C(Br)=C\S.N=C=O  -0.32
CC(C)(CCBr)N=C=O>>C=C(C)CCBr.N=C=O  0.86
CCC(Br)(CS)OC#N>>CC/C(Br)=C/S.N=C=O  -0.39
CSC=C=C(C)C(N)=O>>CC=C=CSC.N=C=O  0.78
CC#CC(=S)OC=N>>CC=C=C=S.N=C=O  -0.30
CC(C)(CCBr)N=C=O>>CC(C)=CCBr.N=C=O  0.78